Easiest reactions found, calculated (gas phase, no zero-point energy; products apart; closed-shell steps only; ±2 kJ/mol)

reaction, barrier, reaction energy (kJ/mol)
C#CN(C)C(C)(Cl)Br>>CN1[C]CCC1(Cl)Br  245  -28
C#CN(C)C(C)(Cl)Br>>C=C(Cl)Br.C=C=NC  245  46